Calculated reactions, lowest barriers found (gas phase, electronic energies; ±0.5 kcal/mol)

{"reactant": "CC/N=C(/C)C=O", "reactions_kcal_mol": [{"product": "C/C=N/C(C)=C\\O", "barrier": 34.8, "reaction_energy": -4.1, "type": "[1,5] hydrogen shift"}, {"product": "C=N/C(C)=C\\OC", "barrier": 74.0, "reaction_energy": 18.8, "type": "[1,5] shift of a group"}]}